Ring closure (ring of 4), calculated barrier (electronic energies, gas phase; closed-shell steps only; ±0.6 kcal/mol)

(barrier; kcal/mol)
CCC=C=C(C)C=C=S | CC/C=C1\C(=S)C=C1C | 23.7
C/C(O)=C\C(C)=C\Cl | CC1=C[C@@](C)(O)[C@@H]1Cl | 33.4
CC/C=C(\N=O)C(C)Br | CC[C@@H]1ON=C1[C@@H](C)Br | 36.5
C/C=N/C(S)=C/O | C[C@@H]1N=C(S)[C@H]1O | 36.5
C=CC(=C)C(C)(F)P | CC(F)(P)C1=CCC1 | 43.2
CN=C=C(C)/C=C\O | C/N=C1/C(C)=CC1O | 44.0
C=C(N)/C=C(\S)CC | CCC1(S)C=C(N)C1 | 44.7
C=C=C(F)C(=N)N | C=C1NC(N)=C1F | 45.8
C=CC(N=O)=C1COC1 | O=NC1=CCC12COC2 | 46.1
C/C=C(\O)C1=CCC1 | C[C@@H]1C(O)=C2CC[C@H]21 | 56.5
C=NC(=C)/C=C(/C)N | C=NC1=CC(C)(N)C1 | 57.7
C=C(C)/C=N\Cl | CC1=CN(Cl)C1 | 62.1